Addition: 6 computed examples (gas phase, electronic energies; relative to separate molecules; closed-shell steps only; machine-learned potential, ±0.8 kcal/mol)

reaction energy in kcal/mol
- CC(C)C=C=N.OC[SiH]1CC1 → CC(C)C(C=N)OC[SiH]1CC1: -23.2
- CC(O)(Br)CO.O=C=C[SiH3] → CC(O)(Br)COC(=O)C[SiH3]: -29.0
- C=CONC.N[C@H]1C[C@@H]1S → CNO[C@@H](C)S[C@H]1C[C@@H]1N: -24.3
- C#N.COP(=O)(OC)OCCN → COP(=O)(OCC=N)OCCN: -8.9
- C=CCC#CS.CC(Br)C1=CS1 → C=CCC(=C=S)[C@H]1S[C@@H]1[C@@H](C)Br: -71.9
- CC1=NC(Cl)C1.OC1=COC1F → C[C@]1(OC2=CO[C@@H]2F)C[C@H](Cl)N1: -20.4